Lowest calculated barriers found (gas phase, electronic energies; reactants and products apart; closed-shell steps only)

C[C@@]12CSC[C@@H]1CS2
- C=S.CC1=CCSC1: barrier 56 ± 2 kcal/mol; reaction energy 29 ± 1 kcal/mol  (retro-[2+2] cycloaddition)


C/N=C/[C@@](C)(S)[C@H](N)OC
- C/N=C/C(C)(S)C=N.CO: barrier 58 ± 1 kcal/mol; reaction energy 18 ± 1 kcal/mol  (loss of methanol)


CC#C[C@@H]1O[C@H]1CCO
- CC#C[CH-]/[O+]=C\CCO: barrier 56 ± 2 kcal/mol; reaction energy 40 ± 1 kcal/mol  (ring opening)
- C=C=C=CC(O)CCO: barrier 62 ± 1 kcal/mol; reaction energy -3 ± 1 kcal/mol
- CC#CC(C=O)CCO: barrier 68 ± 2 kcal/mol; reaction energy -20 ± 1 kcal/mol
- CC=C=CC(=O)CCO: barrier 83 ± 1 kcal/mol; reaction energy -30 ± 1 kcal/mol
- C[C@@H]1OCC[C@@H]2OC=C12: barrier 91 ± 1 kcal/mol; reaction energy -17 ± 1 kcal/mol


CC=C=NCCl.N=CC(=O)O
- CC/C(=N/CCl)OC(=O)C=N: barrier 15 ± 1 kcal/mol; reaction energy -26 ± 1 kcal/mol  (addition)
- CC#CN(CCl)C(O)(O)C=N: barrier 46 ± 1 kcal/mol; reaction energy 12 ± 1 kcal/mol  (addition)
- C=C/C(=N\CCl)C(O)(O)C=N: barrier 49 ± 1 kcal/mol; reaction energy -8 ± 1 kcal/mol  (addition)


C=C=CC(C)OCCC
- C=C/C=C/C.CCC=O: barrier 44 ± 1 kcal/mol; reaction energy -9 ± 1 kcal/mol
- C#CC.C=COCCC: barrier 62 ± 1 kcal/mol; reaction energy 22 ± 1 kcal/mol
- C=C=CC(C)O.C=CC: barrier 73 ± 1 kcal/mol; reaction energy 17 ± 1 kcal/mol  (loss of propene)
- C#CC(C)OCC(C)C: barrier 95 ± 1 kcal/mol; reaction energy 2 ± 1 kcal/mol


C=NN(N)O.NCC(O)(F)S
- NN(O)NCNCC(O)(F)S: barrier 39 ± 1 kcal/mol; reaction energy -12 ± 1 kcal/mol  (addition)


CC#C/C(=C/CC)C(C)=O
- CC#CC(/C=C/C)=C(\C)O: barrier 32 ± 1 kcal/mol; reaction energy 5 ± 1 kcal/mol  ([1,5] hydrogen shift)
- C=C/C(C#CC)=C(/C)OC: barrier 75 ± 2 kcal/mol; reaction energy 20 ± 1 kcal/mol  ([1,5] shift of a group)
- CC=C=C(C(C)=O)C1CC1: barrier 78 ± 1 kcal/mol; reaction energy 7 ± 1 kcal/mol


CNNC(N)OC(=N)F
- CNNC=N.NC(=O)F: barrier 4 ± 1 kcal/mol; reaction energy -9 ± 1 kcal/mol


C=N[C@@H]1N[C@](C)(CO)O1
- C=NC=N.CC(=O)CO: barrier 35 ± 1 kcal/mol; reaction energy -1 ± 1 kcal/mol  (retro-[2+2] cycloaddition)
- C=NC=O.CC(=N)CO: barrier 39 ± 1 kcal/mol; reaction energy -1 ± 1 kcal/mol  (retro-[2+2] cycloaddition)


O=CSC1(F)NCCCS1
- FC1=NCCCS1.OC=S: barrier 19 ± 1 kcal/mol; reaction energy 9 ± 1 kcal/mol
- O[C@@H]1S[C@@]2(F)SCCCN12: barrier 46 ± 1 kcal/mol; reaction energy 4 ± 1 kcal/mol
- O=CS/C(F)=N/CCCS: barrier 53 ± 1 kcal/mol; reaction energy 9 ± 1 kcal/mol
- C=CCNC(F)(S)SC=O: barrier 79 ± 2 kcal/mol; reaction energy 20 ± 1 kcal/mol


CC/C=C/CO.COCC(O)Br
- CCC[C@@H](CO)O[C@@H](Br)COC: barrier 53 ± 1 kcal/mol; reaction energy -17 ± 1 kcal/mol  (addition)
- CCC[C@@H](CO)[C@](O)(Br)COC: barrier 85 ± 1 kcal/mol; reaction energy -25 ± 1 kcal/mol  (addition)
- CC[C@@H](CCO)[C@H](OC)[C@H](O)Br: barrier 87 ± 1 kcal/mol; reaction energy -20 ± 1 kcal/mol  (addition)


CC#CNCNCCN
- C=NCCN.CC=C=N: barrier 38 ± 1 kcal/mol; reaction energy 5 ± 1 kcal/mol
- C=C=C=NCNCCN.[H][H]: barrier 92 ± 1 kcal/mol; reaction energy 42 ± 1 kcal/mol  (loss of hydrogen)